Calculated relative energies of isomers, kcal/mol (electronic energies, gas phase; best shapes found; machine-learned potential, ±0.6 kcal/mol)

isomer,energy
CC/C(=C/O)CC=N,0
CCC(=C=O)C(C)N,0
CC[C@]1(C=O)C[C@H]1N,4

isomer,energy
CCC1=CCSCO1,0
CC/C=C1\CSCO1,5
CCC#CCSCO,28
C=C=C(CC)SCO,28

isomer,energy
CCN1CNC(=O)C1,0
NCN1CCC(=O)C1,11
OC12CCN(CN1)C2,17
CN(CN)CC=C=O,34

isomer,energy
CC1(Cl)C(=O)SC1=S,0
CSC(=C=S)C(=O)Cl,12
CSC1=C(Cl)C(=O)S1,13
CSC(=S)C(Cl)=C=O,16

isomer,energy
B[C@H](N)C[C@H](O)CC,0
[BH3-][C@@H](C=[NH2+])[C@H](O)CC,4
CC[C@@H](O)[C@H]1[BH2-][C@@H]1[NH3+],21

isomer,energy
O=P(O)(O)OCBr,0
O=P([O-])([OH2+])OCBr,30
O=P([O-])(O)[OH+]CBr,32